Calculated relative energies of isomers, eV (electronic energies, gas phase; best shapes found; machine-learned potential, ±0.03 eV)

isomer,energy
CCC(=O)NC(N)Cl,0.00
CC/C(O)=N\C(N)Cl,0.43
C/C=C(\O)NC(N)Cl,1.01

isomer,energy
C[C@@H]1C[C@H]2N=CS[C@H]2C1,0.00
CC1CC=C(NC=S)C1,0.44
CC1CC/C(=N\C=S)C1,0.71

isomer,energy
N=CNC1CCOC1,0.00
N/C=N/C1CCOC1,0.01
C=COC/C=N\CN,1.29

isomer,energy
CC(=O)OC(=[NH2+])CC(C)(C)C,0.00
C=C(O)OC(=[NH2+])CC(C)(C)C,1.01
CC(=[OH+])OC(=N)CC(C)(C)C,1.34